Calculated reactions (gas phase, electronic energies; products apart, ions in contact; closed-shell steps only; from a machine-learned potential, ±0.5 kcal/mol)

OCC(=[NH2+:1])[O:2]c1ccccc1 → OCC(=[NH:1])[OH+:2]c1ccccc1 ([1,3] hydrogen shift): broken N1-H3; formed O2-H3; barrier 63.1 kcal/mol, reaction energy 42.5 kcal/mol

[NH2+]=[C:1](Oc1ccccc1)[CH2:2][OH:3] → [CH2:2]=[O:3].[NH2+]=[CH:1]Oc1ccccc1 (loss of formaldehyde): broken C1-C2, O3-H4; formed C1-H4; barrier 77.8 kcal/mol, reaction energy 15.7 kcal/mol

C[CH:3]([N:2](O)N=[CH2:1])[NH2:4] → C[CH:3]=[NH:4].O/[N:2]=N\[CH3:1] (fragmentation): broken N2-C3, N4-H5; formed C1-H5; barrier 39.3 kcal/mol, reaction energy 8.7 kcal/mol

CC(N)[N:2](N=[CH2:1])[OH:3] → CC(N)[N-:2][N+]#[CH:1].[OH2:3] (loss of water): broken C1-H4, N2-O3; formed O3-H4; barrier 46.4 kcal/mol, reaction energy 6.4 kcal/mol

CC(N)[N:2](N=[CH2:1])[OH:3] → CC(N)/[N:2]=N/[CH2:1][OH:3] ([1,3] shift of a group): broken N2-O3; formed C1-O3; barrier 56.0 kcal/mol, reaction energy -26.6 kcal/mol

CC(N(O)[N:2]=[CH2:1])[NH2:3] → CC1N(O)[NH:2][CH2:1][NH:3]1 (rearrangement): broken N3-H4; formed C1-N3, N2-H4; barrier 63.2 kcal/mol, reaction energy -3.1 kcal/mol

C=N[N:1]([OH:2])[CH:3](C)N → C=N[N:1]=[O:2].C[CH2:3]N (fragmentation): broken N1-C3, O2-H4; formed C3-H4; barrier 93.5 kcal/mol, reaction energy 25.7 kcal/mol

CS(=O)([CH2:1]C=[NH2+])=[O:2] → CS(=O)(=[CH:1]C=[NH2+])[OH:2] ([1,3] hydrogen shift): broken C1-H3; formed O2-H3; barrier 40.6 kcal/mol, reaction energy 6.6 kcal/mol

O=S(C[CH:1]=[NH2+:2])([CH3:3])=[O:4] → O=S1(=[CH2:3])C[CH:1]([NH3+:2])[O:4]1 (rearrangement): broken C3-H5; formed C1-O4, N2-H5; barrier 60.7 kcal/mol, reaction energy 58.0 kcal/mol